[R]CC(=O)SC with hydrogen chloride: computed barriers against R (gas phase, no zero-point energy; reactants and products apart; lowest routes found; ±3 kJ/mol)

R = ethyl: CCCC(=O)SC.Cl → CCCC(=O)Cl.CS

| R | barrier (kJ/mol) | reaction energy (kJ/mol) |
|---|---|---|
| dimethylphosphino | 116 | 31 |
| amino | 100 | 28 |
| 2-furyl | 120 | 37 |
| oxiranyl | 111 | 33 |
| methyl | 108 | 29 |
| cyano | 121 | 42 |
| allyl | 111 | 31 |
| bromo | 109 | 38 |
| tert-butyl | 113 | 31 |
| chloro | 113 | 38 |
| vinyl | 115 | 32 |
| 2-oxopropyl | 110 | 32 |
| ethyl | 116 | 30 |
| silyl | 117 | 32 |
| hydroxymethyl | 121 | 34 |
| cyanomethyl | 116 | 35 |
| carbamoyl | 109 | 48 |
| chloromethyl | 113 | 34 |
| trifluoromethoxy | 121 | 39 |
| 4-pyridyl | 115 | 36 |